Computed reactions and their energies (gas phase, no zero-point energy; reactants and products apart; ±2 kJ/mol)

reaction, reaction energy (kJ/mol)
C=C/C=C/CC(=O)O.C=CO -> C=CC(CC=O)CCC(=O)O | -116
C=C/C=C/CC(=O)O.C=CO -> C=C[C@H](/C=C/C(=O)O)[C@@H](C)O | -85
C#[N+][O-].C=C(C)/C=C/C -> C/C=C/C1(C)CC=NO1 | -180
CC[Si@H](C)O[C@@H](C)N -> CC=N.CC[SiH](C)O | 60
CC[Si@H](C)O[C@@H](C)N -> CC(N)=O.CC[SiH2]C | 120
CC[Si@H](C)O[C@@H](C)N -> C=CO[SiH](C)CC.N | 88
CC[Si@H](C)O[C@@H](C)N -> CC[SiH](C)OCCN | 35